Isomers, calculated energies in kcal/mol (gas phase, no zero-point energy; best shapes found; machine-learned potential, ±0.6 kcal/mol)

CC1=NC(C=S)C1=O < C=C1NC(C=S)C1=O < CC(=C=O)/N=C\C=S < C=C1N2[C@@H](C=S)[C@@]12O
0.0, 1.9, 5.3, 42.3